Calculated barriers for different R in [R]CC=NO (gas phase, no zero-point energy; closed-shell steps only; lowest routes found; from a machine-learned potential, ±0.5 kcal/mol)

R = methylthio: CSC/C=N\O → CSCC(=N)O

| R | barrier (kcal/mol) | reaction energy (kcal/mol) |
|---|---|---|
| tert-butyl | 87 | -41 |
| methyl | 87 | -41 |
| allyl | 88 | -41 |
| 2-thienyl | 88 | -42 |
| hydroxymethyl | 89 | -41 |
| difluoromethyl | 89 | -40 |
| methylthio | 90 | -41 |
| chloro | 91 | -41 |
| mercapto | 92 | -41 |
| trifluoromethyl | 94 | -39 |